Partners for C/N=C/COC: lowest computed barriers found (electronic energies, gas phase; relative to separate molecules; ±0.7 kcal/mol)

| partner | products | barrier (kcal/mol) | reaction energy (kcal/mol) |
|---|---|---|---|
| vinyl alcohol | CNC(CC=O)COC | 13.8 | -26.8 |
| phosphaethene | CO/C=C/N(C)PC | 20.3 | -30.4 |
| methylenetrimethylphosphorane | CO/C=C/N(C)P(C)(C)(C)C | 22.0 | -1.2 |
| furan | COC[C@@H]1[C@H]2C=C[C@H](O2)N1C | 25.3 | -3.8 |
| hydrazine | CNC(COC)NN | 39.6 | -16.5 |
| imidazole | C=N[C@@H](COC)[C@@H]1CN=CN1 | 40.2 | -1.8 |